Calculated relative energies of isomers, kcal/mol (gas phase, electronic energies; best shapes found; machine-learned potential, ±0.6 kcal/mol)

CN1CC(O)CC1=O  0.0
CC(=O)N(C)CC=O  10.9
COC1CN=C(C)O1  17.5
CC(=O)N(C)/C=C/O  18.9
C=C1OC(O)CN1C  26.2
C=C(O)N(C)CC=O  35.8

C=C=C=C(C)/C=N/C(=O)F  0.0
C=C=C=C(C)/C=N\C(=O)F  2.8
C=C1OC(F)=NC2C(C)=C12  25.0
C=C1C2=C(C)OC(F)=NC12  28.7
C=C=C1[C@@H]2N(C(=O)F)[C@]12C  44.5